Loss of water, calculated (gas phase, no zero-point energy; products apart; closed-shell steps only; machine-learned potential)

reaction energy, barrier in kcal/mol
- O=C(COC(F)(F)F)OCCO → C=COC(=O)COC(F)(F)F.O: 12.6 ± 0.8, 74.7 ± 0.8
- CC(=O)COC(=O)CCO → C=CC(=O)OCC(C)=O.O: 14.1 ± 0.4, 62.8 ± 0.4
- CC1=C(CF)C(O)(CO)CC1 → CC1=C(CF)C(CO)=CC1.O: 14.2 ± 0.8, 60.0 ± 0.8
- CN(C)COC(C)(O)O → CC(=O)OCN(C)C.O: -1.1 ± 0.6, 43.2 ± 0.6
- OCC/C(F)=C\NO → N=C=C(F)CCO.O: -9.1 ± 0.6, 52.7 ± 2.1
- C/C(NN)=C(/N)O → CC(=C=N)NN.O: 26.5 ± 0.5, 67.2 ± 0.5
- NC(=O)CC(=O)OCCO → C=COC(=O)CC(N)=O.O: 13.0 ± 0.7, 75.7 ± 0.7
- COC(=O)CCCO → C=CCC(=O)OC.O: 14.2 ± 0.3, 72.8 ± 0.3
- C/N=C/C(C)(O)CNC → CN=C=C(C)CNC.O: 26.2 ± 0.6, 77.3 ± 0.7
- CN1BCNC1(O)O → CN1BCNC1=O.O: -11.7 ± 0.6, 31.3 ± 0.6
- O=NOCC(=O)OCC(=O)O → O.O=C=COC(=O)CON=O: 45.6 ± 0.8, 81.8 ± 0.8
- CC(/C=N/O)=C1\CC1=S → C/C(C#N)=C1\CC1=S.O: -24.8 ± 0.6, 68.0 ± 0.6
- CC[Si@@H]1CC[C@@H](O)CC1 → CC[Si@@]12CC[C@@H]1CC2.O: 31.6 ± 0.6, 90.6 ± 0.6
- C/C=N\C(=N)C(C)NO → C/C=N\C(=N)C(C)=N.O: -26.9 ± 0.6, 59.5 ± 0.6
- CSCOC(=O)CC(=O)O → CSCOC(=O)C=C=O.O: 30.5 ± 0.7, 77.2 ± 0.7
- NO[C@H]1NCN(O)[C@H]1C=O → NOC1NCN=C1C=O.O: -28.8 ± 0.7, 52.1 ± 0.7
- C[C@H](NO)[C@H](O)Cl → CC(=N)C(O)Cl.O: -27.9 ± 0.5, 63.0 ± 0.5
- COC1(O)C=CNCO1 → COC1=CC=NCO1.O: 11.4 ± 0.6, 56.3 ± 0.7
- CC(=O)CC(=O)OCCO → C=COC(=O)CC(C)=O.O: 15.5 ± 0.4, 80.3 ± 0.4
- CC[C@](O)(CN)[C@H](C)CF → CC/C(=C\N)C(C)CF.O: 9.6 ± 0.7, 70.2 ± 0.7
- CC(Br)C(O)O → C/C(Br)=C\O.O: 21.6 ± 0.4, 75.7 ± 0.4
- C[C@H](O)[C@@](C)(CN)OO → C[C@H](O)[C@](C)(O)C=N.O: -50.1 ± 0.6, 50.6 ± 2.1
- O=C(CS)OCCCO → C=CCOC(=O)CS.O: 13.3 ± 0.6, 68.0 ± 0.6
- C=C[C@](C)(O)[C@H](C)CSCC → C=C=C(C)C(C)CSCC.O: 22.7 ± 0.8, 75.2 ± 0.8
- NC1=C(C=O)C(O)CC1 → NC1=C(C=O)C=CC1.O: 11.7 ± 0.6, 61.2 ± 0.6